[R]COS(=O)(=O)OC: calculated barriers against R (gas phase, electronic energies; closed-shell steps only; lowest routes found; machine-learned potential, ±0.7 kcal/mol)

R = methylsulfinyl: COS(=O)(=O)OCS(C)=O → COS1(=O)(O)OC1S(C)=O

| R | barrier relative to R = H (kcal/mol) | reaction energy (kcal/mol) |
|---|---|---|
| trifluoromethyl | -9.0 | 62.9 |
| methoxymethyl | -4.2 | 59.4 |
| bromo | -4.0 | 65.1 |
| dihydroxyboryl | -3.4 | 65.6 |
| H | 0.0 | 63.6 |
| methylsulfinyl | 0.5 | 61.8 |
(R = H: 82.2 kcal/mol)